Lowest calculated barriers found (gas phase, electronic energies; relative to separate molecules; machine-learned potential)

Start: C=C/C=C\C(F)F

| product | barrier (kJ/mol) | reaction energy (kJ/mol) |
|---|---|---|
| C/C=C\C=C(F)F | 179 ± 2 | +6 ± 2 |
| F/C=C\C=C/CF | 268 ± 2 | +33 ± 2 |

---

Start: C=C/C=C/c1ccncc1.c1cc[nH]c1

| product | barrier (kJ/mol) | reaction energy (kJ/mol) |
|---|---|---|
| C=C[C@@H]1C=C2C=CN=C[C@@H]2[C@H]2NC=C[C@@H]12 | 180 ± 4 | +60 ± 4 |

---

Start: C=C/C=C\CO.C=CO

| product | barrier (kJ/mol) | reaction energy (kJ/mol) |
|---|---|---|
| CC(/C=C\CO)CC=O | 126 ± 2 | -128 ± 2 |